Computed reactions and their energies (electronic energies, gas phase; reactants and products apart; closed-shell steps only)

From C[C@H]1N[C@@H](O)O[C@@]1(N)NO
  CC(NC(O)O)C(=N)NO   ΔE 3.9 ± 0.7 kcal/mol
  C[C@@H](/N=C/O)[C@@](N)(O)NO   ΔE 1.5 ± 0.7 kcal/mol

From C=C=CC(N)S
  C=C=CC([NH3+])[S-]   ΔE 20.9 ± 0.4 kcal/mol
  C=C=CC=N.S   ΔE 13.2 ± 0.4 kcal/mol
  C#CC.NC=S   ΔE 5.8 ± 0.4 kcal/mol
  C#CC.N=CS   ΔE 16.9 ± 0.4 kcal/mol
  CC1=CC(N)S1   ΔE -18.6 ± 0.4 kcal/mol

From BCF.NC1C=C1CBr
  N/C=C(\CBr)CBCF   ΔE -69.7 ± 0.6 kcal/mol

From C[C@H](O)C1=CC[C@H]1O
  C=C/C(=C/O)C(C)O   ΔE -10.8 ± 0.3 kcal/mol
  C=CC1=CCC1O.O   ΔE 10.7 ± 0.3 kcal/mol
  C[C@H](O)[C@]12CC[C@H]1O2   ΔE 8.2 ± 0.3 kcal/mol
  C/C=C(\C=O)C(C)O   ΔE -20.1 ± 0.3 kcal/mol
  CC(O)/C=C\CC=O   ΔE -15.8 ± 0.3 kcal/mol
  CC(O)C1=CC=C1.O   ΔE 48.8 ± 0.3 kcal/mol
  C/C=C1/C=CC1O.O   ΔE 12.9 ± 0.3 kcal/mol

From OCC1(C2CC2)CCC1
  C=CCC1(CO)CCC1   ΔE -5.7 ± 0.4 kcal/mol
  C=C(C)C1(CO)CCC1   ΔE -7.3 ± 0.4 kcal/mol
  OC1(C2CC2)CCCC1   ΔE -21.8 ± 0.4 kcal/mol
  C1CC(C2CC2)C1.C=O   ΔE 21.5 ± 0.4 kcal/mol

From CN(C)CSCPCS
  C=PCS.CN(C)CS   ΔE 22.9 ± 0.6 kcal/mol
  C=PCSCN(C)C.S   ΔE 20.9 ± 0.6 kcal/mol
  CN(C)CSCCPS   ΔE -12.4 ± 0.7 kcal/mol
  CN(C)CSPCCS   ΔE -12.7 ± 0.6 kcal/mol